Calculated relative energies of isomers, kcal/mol (gas phase, no zero-point energy; best shapes found; from a machine-learned potential, ±0.6 kcal/mol)

CC([O-])(O)O/C=C\B(O)O  0
CC([O-])(/C=C\B(O)O)OO  58
CC(=O)C(C=[B-](O)O)OO  79

---

SC1ONCS1  0
ONCSC=S  5
S=CONCS  6
O=NCS[CH-][SH2+]  70

---

CCC(=N)C(=O)O  0
NC1CCOC1=O  2
N=CCCOC=O  18
N=C1CCOC1O  22
NC1=C(O)OCC1  25
C=CC(=N)C(O)O  27
N=C(C=O)CCO  27

---

CCC(C)(Cl)C(C)(C)CC=N  0
CCC(C)(Cl)C(C)(C)/C=C/N  1
CC[C@@]1(Cl)C[C@@H](CN)C1(C)C  5

---

COC1(C)NCCS1  0
CO/C(C)=N/CCS  3
CO/C(C)=N\CCS  7
C=C(NCCS)OC  14
C=CNC(C)(S)OC  16
C=NC(C)(OC)SC  17
C=C(OC)SCCN  20

---

C=NC1(CN)CC=NS1  0
CNC1(C=N)CC=NS1  0
CN1[C@@H](N)[C@]12CC=NS2  14
C/[N+]([CH-]N)=C1/CC=NS1  31
CN1C(N)C12C=CN=[SH]2  55

---

NSC(=O)/C=C\OC(=O)F  0
O=C1NS/C(=C/C(O)F)O1  4
NSC1=CC(F)OC(=O)O1  5
NSC(=O)/C=C(/F)OC=O  8
N=[S+][C-]1CC(F)OC(=O)O1  28

---

CC(=O)C/C=C(\C)[SiH](C)Cl  0
C=C[C@@](C)(C(C)=O)[Si@@H](C)Cl  1
C=C([C@@H]1C[C@@H](C)O1)[Si@H](C)Cl  22

---

CC[C@H]1N=CC[C@@H]1C  0
C/C=C1\[C@H](N)C[C@@H]1C  23
CC[C@@]12N[C@@H]1C[C@@H]2C  34
CCC1=[NH+][CH-]CC1C  38
C/C=C1\NC1CCC  39

---

CS/C=C1/CCCC1=O  0
C1CC2=C(C1)OCSC2  3
COC1=C(C=S)CCC1  16
CS/C=C/CCC=C=O  27